Calculated reaction path (gas phase, electronic energies; ±0.6 kcal/mol)

NN1C(=S)NCCN1O → NN1C(S)=NCCN1O ([1,3] hydrogen shift)

17
reactant, positions in Å
N 0.999 2.052 0.759
N 0.487 0.752 0.611
C 1.317 -0.248 0.151
S 2.976 -0.108 0.171
N 0.715 -1.382 -0.258
C -0.704 -1.528 -0.510
C -1.433 -0.544 0.379
N -0.869 0.795 0.255
O -0.958 1.110 -1.154
H 1.869 2.080 0.233
H 1.259 2.164 1.731
H 1.359 -2.065 -0.618
H -1.005 -2.547 -0.274
H -0.934 -1.326 -1.557
H -2.483 -0.476 0.111
H -1.341 -0.819 1.428
H -1.002 2.070 -1.135

17
transition state, 38.7 kcal/mol above the reactant
N 0.989 2.049 0.721
N 0.430 0.768 0.628
C 1.183 -0.280 0.180
S 2.904 -0.399 0.225
N 0.703 -1.392 -0.305
C -0.729 -1.548 -0.507
C -1.468 -0.551 0.376
N -0.925 0.806 0.260
O -0.991 1.117 -1.152
H 1.722 2.138 0.026
H 1.410 2.144 1.635
H 2.074 -1.680 -0.363
H -1.019 -2.564 -0.245
H -0.971 -1.380 -1.556
H -2.520 -0.490 0.111
H -1.376 -0.819 1.427
H -1.159 2.063 -1.134

17
product, 15.2 kcal/mol relative to the reactant
N 1.065 1.922 0.660
N 0.414 0.681 0.647
C 1.083 -0.438 0.116
S 2.846 -0.331 0.300
N 0.551 -1.482 -0.368
C -0.899 -1.502 -0.493
C -1.570 -0.480 0.405
N -0.931 0.833 0.286
O -0.983 1.148 -1.132
H 1.668 2.023 -0.146
H 1.610 2.001 1.506
H 3.013 -1.568 -0.177
H -1.248 -2.505 -0.249
H -1.153 -1.311 -1.537
H -2.621 -0.349 0.160
H -1.478 -0.758 1.454
H -1.114 2.100 -1.109

Bond lengths, start to saddle to product (Å; atoms in order): N5-H12 1.00, 1.40, 2.47; S4-H12 2.66, 1.64, 1.34


N=C=C1C=CCC1S → N#CC1=CCC=C1.S (loss of hydrogen sulfide)

15
reactant, positions in Å
N 0.474 0.884 3.176
C 0.336 0.653 1.980
C 0.036 0.425 0.719
C 0.173 1.348 -0.402
C -0.333 0.807 -1.518
C -0.926 -0.551 -1.262
C -0.462 -0.902 0.173
S 0.818 -2.202 0.211
H 1.402 0.691 3.548
H 0.619 2.327 -0.315
H -0.357 1.291 -2.483
H -0.603 -1.306 -1.977
H -2.018 -0.506 -1.309
H -1.268 -1.317 0.774
H 1.713 -1.522 -0.517

15
transition state, 39.8 kcal/mol above the reactant
N 0.717 0.268 2.910
C 0.148 0.807 2.009
C -0.381 0.778 0.756
C 0.024 1.510 -0.434
C -0.194 0.757 -1.529
C -0.849 -0.546 -1.146
C -0.673 -0.590 0.363
S 1.106 -1.701 0.787
H 1.165 -0.696 2.124
H 0.443 2.504 -0.418
H 0.008 1.050 -2.547
H -0.453 -1.422 -1.653
H -1.925 -0.505 -1.352
H -1.342 -1.203 0.950
H 1.809 -0.894 -0.021

15
product, -11.6 kcal/mol relative to the reactant
N 0.054 1.527 3.394
C -0.157 1.163 2.314
C -0.389 0.726 0.976
C 0.232 1.325 -0.213
C -0.203 0.660 -1.298
C -1.143 -0.428 -0.884
C -1.194 -0.294 0.603
S 2.085 -2.264 -0.173
H 1.420 -1.464 0.668
H 0.913 2.160 -0.183
H 0.068 0.866 -2.321
H -0.773 -1.415 -1.180
H -2.132 -0.313 -1.334
H -1.784 -0.911 1.261
H 2.605 -1.222 -0.829

Changing bonds at start, saddle and product (Å; atoms numbered as listed): N1-H9 1.02, 1.32, 4.27; C7-S8 1.82, 2.14, 3.90; S8-H9 4.46, 1.67, 1.34


C/C(C=O)=C(\Br)ON → CC(N)(C=O)C(=O)Br ([1,3] shift of a group)

14
reactant, positions in Å
C 1.121 1.401 1.165
C 0.485 0.215 0.510
C 0.437 -1.062 1.251
O 0.942 -1.207 2.344
C -0.059 0.249 -0.717
Br -0.119 1.840 -1.732
O -0.469 -0.866 -1.361
N -1.832 -0.711 -1.831
H 1.530 1.097 2.124
H 0.390 2.193 1.326
H 1.918 1.810 0.547
H -0.092 -1.888 0.758
H -1.744 -0.833 -2.835
H -2.273 -1.556 -1.478

14
transition state, 23.9 kcal/mol above the reactant
C 1.303 1.390 1.040
C 0.637 0.201 0.464
C 0.459 -1.009 1.285
O 0.876 -1.077 2.424
C 0.132 0.134 -0.857
Br 0.088 1.789 -1.865
O -0.264 -0.887 -1.402
N -2.447 -0.844 -1.419
H 1.720 1.138 2.010
H 0.582 2.201 1.159
H 2.084 1.760 0.377
H -0.088 -1.837 0.818
H -2.422 -0.430 -2.355
H -2.428 -1.849 -1.607

14
product, -52.5 kcal/mol relative to the reactant
C 0.792 1.057 0.676
C -0.061 -0.040 0.067
C 0.235 -1.396 0.717
O 1.180 -1.604 1.426
C 0.302 -0.205 -1.418
Br -0.328 1.295 -2.536
O 0.874 -1.113 -1.909
N -1.466 0.220 0.292
H 0.567 1.119 1.737
H 0.570 2.010 0.201
H 1.849 0.831 0.556
H -0.511 -2.180 0.500
H -1.716 1.139 -0.049
H -2.054 -0.452 -0.187

Bond lengths, start to saddle to product (Å; atoms in order): O7-N8 1.45, 2.18, 3.48; C2-N8 3.42, 3.76, 1.45